Loss of hydrogen, calculated barrier (electronic energies, gas phase; closed-shell steps only; machine-learned potential)

barrier in kJ/mol
- N/C=C1\NCC(Cl)O1 → N=CC1=NCC(Cl)O1.[H][H]: 278 ± 2
- C=C[N+](C)(C)[BH2-]C → C=C[N+]1(C)C[BH-]1C.[H][H]: 351 ± 2
- OC(Cl)OCCCCS → OC(Cl)OCCCC=S.[H][H]: 350 ± 3
- [BH3-]C[N+]#N → BC=[N+]=[N-].[H][H]: 130 ± 1
- C=NN(CN)CO → C=NN(C=O)CN.[H][H]: 360 ± 2
- C[SiH2]C(C)(C)F → C=[SiH]C(C)(C)F.[H][H]: 387 ± 2
- CC#CC(C)P → C=C=C=C(C)P.[H][H]: 360 ± 2
- CN(O)[SiH2]CS → CN1O[SiH]1CS.[H][H]: 239 ± 2
- C=C[N+](C)(C)[BH2-]C → C=C1[BH-](C)[N+]1(C)C.[H][H]: 324 ± 2
- NC/C(F)=C(\O)NO → N/C=C(\F)C(=O)NO.[H][H]: 226 ± 2
- CC(N)(/N=C(\O)O[SiH3])[SiH2]O → C/C(=N/C(=O)O[SiH3])[SiH](N)O.[H][H]: 190 ± 3
- CC/[NH+]=C(/C)OCOC → CC/[NH+]=C(/C)O[C]OC.[H][H]: 423 ± 3